Computed reactions and their energies (electronic energies, gas phase; products in contact; machine-learned potential, ±0.02 eV)

{"reactant": "Nc1ccc(C(Br)C[O-])cc1", "reactions_ev": [{"product": "Nc1ccc(C2CO2)cc1.[Br-]", "reaction_energy": -1.05, "type": "loss of bromide"}, {"product": "Nc1c[c-]c(C(Br)CO)cc1", "reaction_energy": 0.61, "type": "[1,5] hydrogen shift"}, {"product": "NC1=CC2OCC=C2C=C1.[Br-]", "reaction_energy": -0.45, "type": "loss of bromide"}, {"product": "Nc1ccc([C-](Br)CO)cc1", "reaction_energy": 0.39, "type": "[1,3] hydrogen shift"}]}

{"reactant": "COCC(Br)C[O-]", "reactions_ev": [{"product": "COCC1CO1.[Br-]", "reaction_energy": -0.99, "type": "loss of bromide"}, {"product": "CO/C=C/CO.[Br-]", "reaction_energy": -1.7, "type": "loss of bromide"}, {"product": "CO[CH-]C(Br)CO", "reaction_energy": 1.11, "type": "[1,4] hydrogen shift"}, {"product": "COC[C-](Br)CO", "reaction_energy": 0.69, "type": "[1,3] hydrogen shift"}, {"product": "BrC1COC1.C[O-]", "reaction_energy": 1.19, "type": "loss of methoxide"}, {"product": "C=CCOC.[O-]Br", "reaction_energy": 1.47}]}

{"reactant": "O=C(O)C(Br)C[O-]", "reactions_ev": [{"product": "[O-][C@]1(O)OC[C@@H]1Br", "reaction_energy": 0.27, "type": "ring closure (ring of 4)"}, {"product": "C=O.[O-]/C(O)=C/Br", "reaction_energy": 0.37, "type": "dissociation"}, {"product": "C=O.[O-]/C(O)=C\\Br", "reaction_energy": 0.36, "type": "dissociation"}, {"product": "O=C(O)OC[CH-]Br", "reaction_energy": 0.85, "type": "[1,3] shift of a group"}]}